Isomers, calculated energies in kcal/mol (electronic energies, gas phase; best shapes found)

isomer,energy
CC(=O)ON(CC#N)C(=O)O,0
CC(=O)ON1CC(=N)OC1=O,0
CC(=O)OC(=O)N(O)CC#N,10 ± 1
CC1(O)N=C=CN(C(=O)O)O1,59 ± 1

---

isomer,energy
C=C(BS)CC,0
C/C=C(/C)BS,1 ± 1
C/C=C/CBS,2 ± 1
CCC1(C)BS1,8 ± 1
C[C@@H]1B(S)[C@H]1C,15 ± 1
C[C@@H]1B(S)[C@@H]1C,16 ± 1

---

isomer,energy
O=C(O)C1CONS1,0
C=C(SNO)C(=O)O,8 ± 1
OC(O)=C1CONS1,25 ± 1
OC(O)=CCON=S,34 ± 1

---

isomer,energy
C=C(C)P1CC=C1N,0
C=C/C(N)=P/C(=C)C,0
C=C/C(N)=P\C(=C)C,3 ± 1
CC(C)=PCC=C=N,12 ± 1
C=C(C)PCC=C=N,14 ± 1
C=C(C)P1CC=[C-][NH2+]1,39 ± 1
CC(C)=[P+]1CC=C1[NH-],52 ± 2

---

isomer,energy
CS(=O)N(C(=O)O)c1cccs1,0
CS(=O)C1C=CS/C1=N/C(=O)O,10 ± 1
C[S+](O)N(C(=O)[O-])c1cccs1,19 ± 1
[CH2-][S+](O)N(C(=O)O)c1cccs1,35 ± 1
[CH2-][S+]1OC(O)(O)N1c1cccs1,44 ± 1

---

isomer,energy
CCN1CSCC1(C)F,0
C=C(F)N(CC)CSC,24 ± 1
CC/C(F)=[N+](/CC)C[S-],36 ± 1